Calculated start, saddle point and product (gas phase, electronic energies; ±0.6 kcal/mol)

C[C@@](F)(Cl)[Si@@H]1C=C[Si@H]1N → C[C@@]1(Cl)[Si@H](N)C=C[Si@H]1F

Start (Å)
C -2.1 -1.3 -0.5
C -1.0 -1.0 -1.4
F -0.6 -2.2 -2.1
Cl -1.5 0.1 -2.7
Si 0.6 -0.2 -0.7
C 1.3 -1.1 0.8
C 1.3 -0.1 1.8
Si 0.5 1.4 0.9
N 1.4 2.9 0.9
H -2.4 -0.4 0.0
H -2.9 -1.7 -1.0
H -1.7 -2.0 0.3
H 1.6 -0.2 -1.9
H 1.6 -2.1 1.0
H 1.6 -0.2 2.8
H -0.8 1.8 1.4
H 2.3 3.0 0.5
H 1.0 3.8 1.0

Saddle point (Å), 33.5 kcal/mol above the start
C -2.3 -1.0 -0.6
C -1.2 -0.5 -1.4
F 0.1 -2.0 -1.5
Cl -1.6 0.1 -3.0
Si 0.6 -0.5 -0.8
C 1.3 -1.2 0.8
C 1.4 -0.3 1.7
Si 0.6 1.2 0.9
N 1.4 2.7 0.8
H -2.9 -0.2 -0.3
H -3.0 -1.7 -1.3
H -2.0 -1.5 0.2
H 1.5 -0.1 -1.8
H 1.5 -2.3 1.0
H 1.8 -0.4 2.7
H -0.7 1.6 1.6
H 2.3 2.8 0.4
H 1.3 3.5 1.5

Product (Å), -67.3 kcal/mol from the start
C -2.0 -0.6 -0.4
C -0.6 0.1 -0.7
F 0.1 -2.6 -1.5
Cl -0.9 1.2 -2.1
Si 0.7 -1.2 -1.0
C 1.5 -1.3 0.7
C 1.1 -0.3 1.5
Si -0.0 1.0 0.9
N 0.9 2.4 0.7
H -2.7 0.1 -0.1
H -2.3 -1.2 -1.2
H -1.8 -1.3 0.5
H 1.7 -0.7 -2.0
H 2.2 -2.1 1.0
H 1.5 -0.3 2.5
H -1.2 1.3 1.7
H 1.8 2.4 0.2
H 0.4 3.3 0.4

Bond lengths, start to saddle to product (Å; atoms in order): C2–F3 1.39, 1.99, 2.87; Si5–Si8 2.33, 2.40, 2.97; C2–Si8 3.70, 3.41, 1.91; F3–Si5 2.71, 1.81, 1.59